Computed reactions and their energies (gas phase, no zero-point energy; from a machine-learned potential, ±0.5 kcal/mol)

Start: C[C@H]1[C@@H](O)[C@@H]1N=N

| product | reaction energy (kcal/mol) | kind |
|---|---|---|
| C[C@@H]1C=NN[C@@H]1O | -30.7 | [1,3] shift of a group |
| CC(C=O)/C=N/N | -21.2 |  |
| C/C=C(O)/C=N\N | -16.2 |  |
| C=CC(O)/C=N/N | -10.5 |  |
| C[C@@H]1/C(=N/N)[C@@H]1O | 10.3 | [1,3] hydrogen shift |
| CC(C=O)CN=N | -15.4 |  |